Easiest reactions found, calculated (gas phase, no zero-point energy; reactants and products apart; closed-shell steps only)

C#CCN.c1ccncc1
1. NCC1=C[C@H]2C=C[C@@H]1N=C2; activation energy 1.45 ± 0.03 eV; energy change -0.60 ± 0.03 eV
2. NCC1=C[C@H]2C=C[C@@H]1C=N2; activation energy 1.47 ± 0.03 eV; energy change -0.62 ± 0.03 eV
3. NCC1=CC2C=CN1C=C2; activation energy 1.95 ± 0.03 eV; energy change 0.29 ± 0.03 eV
4. NC=C=CC1CC=CC=N1; activation energy 2.02 ± 0.03 eV; energy change 0.18 ± 0.03 eV
5. NC=C=CC1C=NC=CC1; activation energy 2.02 ± 0.03 eV; energy change 0.23 ± 0.03 eV

* * *

CC[C@]1(C)CC[C@H](O)C1
1. CCC1(C)C=CCC1.O; activation energy 2.92 ± 0.02 eV; energy change 0.49 ± 0.02 eV
2. CCC(C)(C)CCC=O; activation energy 3.71 ± 0.02 eV; energy change 0.28 ± 0.02 eV
3. CCC(C)(CC)CC=O; activation energy 3.75 ± 0.02 eV; energy change 0.31 ± 0.02 eV

* * *

C[Si](C)(C)CN.S
1. C.C[Si](C)(S)CN; activation energy 2.44 ± 0.02 eV; energy change -0.82 ± 0.02 eV

* * *

CCC(=C=C=NN)CO
1. C=O.CCC#C/C=N\N; activation energy 1.78 ± 0.03 eV; energy change 0.27 ± 0.03 eV
2. CC/C(=C\[C]N=N)CO; activation energy 2.31 ± 0.03 eV; energy change -0.14 ± 0.03 eV
3. CCC1(C=C=NN)CO1; activation energy 2.72 ± 0.03 eV; energy change -0.01 ± 0.03 eV
4. CCC1(CO)C#C[N-][NH2+]1; activation energy 3.36 ± 0.03 eV; energy change 3.26 ± 0.09 eV
5. CCC1=C/C(=N/N)OC1; activation energy 3.44 ± 0.03 eV; energy change -2.04 ± 0.03 eV
6. NNC#CC1(CO)CC1; activation energy 3.66 ± 0.03 eV; energy change 0.47 ± 0.03 eV

* * *

CS/C=C\C=O.O
1. CS/C=C\C(O)O; activation energy 1.74 ± 0.02 eV; energy change -0.23 ± 0.02 eV
2. CSC(O)CC=O; activation energy 2.29 ± 0.02 eV; energy change -0.46 ± 0.02 eV
3. CSCC(O)C=O; activation energy 2.54 ± 0.02 eV; energy change -0.41 ± 0.02 eV
4. CSC(O)/C=C/O; activation energy 2.96 ± 0.02 eV; energy change -0.09 ± 0.02 eV

* * *

C=COC.CC(=O)N/C=C/C=O
1. COC(C)O/C(C)=N\C=C\C=O; activation energy 1.83 ± 0.04 eV; energy change -0.09 ± 0.04 eV
2. CO[C@H]1CC(=O)NC[C@H](C=O)C1; activation energy 3.30 ± 0.04 eV; energy change -1.25 ± 0.04 eV